Calculated reaction path (gas phase, electronic energies; machine-learned potential, ±0.6 kcal/mol)

C=C[C@]1(C)[C@@H](C)[C@H]1Cl → C=CC(Cl)/C(C)=C\C

Reactant (Å):
C 0.78 -0.03 -2.51
C 0.63 0.77 -1.45
C -0.03 0.43 -0.16
C 0.04 1.52 0.87
C 0.01 -1.03 0.28
C 0.16 -1.42 1.72
C -1.26 -0.44 -0.26
Cl -2.64 -0.18 0.79
H 0.41 -1.05 -2.52
H 1.27 0.33 -3.40
H 1.02 1.78 -1.51
H 1.08 1.72 1.15
H -0.51 1.28 1.77
H -0.38 2.44 0.47
H 0.52 -1.68 -0.42
H -0.12 -2.46 1.86
H 1.20 -1.30 2.04
H -0.47 -0.82 2.38
H -1.58 -0.72 -1.25

Transition state (Å), 50.9 kcal/mol above it:
C 1.46 -0.22 -1.43
C 0.86 0.84 -0.72
C -0.36 0.83 -0.08
C -0.78 1.97 0.78
C -0.64 -1.65 0.33
C 0.70 -1.66 0.80
C -1.23 -0.39 -0.19
Cl -2.90 -0.15 0.46
H 0.85 -1.01 -1.86
H 2.42 -0.06 -1.89
H 1.47 1.72 -0.56
H -0.01 2.74 0.80
H -0.96 1.64 1.81
H -1.71 2.42 0.43
H -1.08 -2.57 -0.05
H 1.06 -2.61 1.17
H 1.41 -1.32 -0.12
H 0.94 -0.81 1.45
H -1.39 -0.56 -1.26

Product (Å), at -7.6 kcal/mol:
C 1.35 0.16 -2.04
C 0.85 0.93 -0.86
C -0.20 0.65 -0.06
C -0.56 1.53 1.09
C -0.78 -1.67 0.76
C 0.27 -1.71 1.58
C -1.02 -0.59 -0.26
Cl -2.78 -0.19 -0.24
H 0.63 -0.56 -2.42
H 1.61 0.84 -2.85
H 1.42 1.82 -0.61
H 0.20 2.29 1.25
H -0.67 0.95 2.01
H -1.51 2.03 0.91
H -1.51 -2.47 0.77
H 0.41 -2.53 2.27
H 2.26 -0.39 -1.77
H 1.02 -0.92 1.58
H -0.87 -1.01 -1.25

Bond lengths, start to saddle to product (Å; atoms in order): C3–C5 1.52, 2.53, 2.53; C6–H17 1.09, 1.21, 4.11; C1–H17 4.74, 1.71, 1.09


CNCC#CC(F)Cl → C=C=CC(F)Cl.C=N

Reactant (Å):
C 1.64 1.14 -0.92
N 0.49 1.90 -0.45
C -0.77 1.20 -0.64
C -0.86 -0.10 0.05
C -0.87 -1.15 0.64
C -0.93 -2.41 1.35
F -0.45 -3.43 0.57
Cl 0.05 -2.35 2.84
H 2.54 1.72 -0.74
H 1.55 0.98 -1.99
H 1.75 0.16 -0.43
H 0.60 2.12 0.53
H -0.91 1.03 -1.71
H -1.58 1.84 -0.30
H -1.93 -2.67 1.66

Transition state (Å), 44.4 kcal/mol above it:
C 0.36 1.96 0.31
N 0.18 1.69 -0.95
C -0.89 0.49 -1.51
C -0.65 -0.70 -0.79
C -0.01 -0.91 0.33
C 0.03 -2.19 1.09
F -0.06 -3.27 0.27
Cl 1.56 -2.32 2.01
H 1.36 2.03 0.73
H -0.50 2.15 0.94
H 0.52 -0.06 0.81
H 1.06 1.52 -1.43
H -1.88 0.92 -1.35
H -0.63 0.48 -2.56
H -0.76 -2.27 1.84

Product (Å), at 8.7 kcal/mol:
C 0.97 1.83 2.82
N 0.70 0.74 2.23
C -1.44 -0.32 -3.25
C -0.90 -0.27 -2.07
C -0.36 -0.22 -0.88
C -0.09 -1.44 -0.06
F -0.64 -2.54 -0.62
Cl 1.68 -1.72 0.08
H 1.92 2.03 3.33
H 0.23 2.61 2.84
H -0.08 0.72 -0.42
H 1.49 0.09 2.28
H -2.51 -0.28 -3.38
H -0.82 -0.40 -4.14
H -0.45 -1.33 0.96

Changing bonds at start, saddle and product (Å; atoms numbered as listed): C1–H11 1.10, 2.08, 3.58; N2–C3 1.45, 1.71, 5.98; C5–H11 3.12, 1.12, 1.08